Substituent effects on [R]CC(O)(CC)OC (loss of methanol), computed (gas phase, no zero-point energy; products apart; lowest routes found)

R = 2-hydroxyethyl: CCC(O)(CCCO)OC → CCC(=O)CCCO.CO

| R | barrier (eV) | reaction energy (eV) |
|---|---|---|
| trifluoromethyl | 1.86 ± 0.03 | 0.48 ± 0.03 |
| H | 1.92 ± 0.01 | 0.46 ± 0.01 |
| carbamoyl | 1.92 ± 0.03 | 0.56 ± 0.03 |
| 4-chlorophenyl | 1.93 ± 0.04 | 0.51 ± 0.04 |
| aminomethyl | 1.98 ± 0.03 | 0.47 ± 0.03 |
| 2-hydroxyethyl | 2.04 ± 0.02 | 0.38 ± 0.02 |